Dissociation, calculated (gas phase, electronic energies; products in contact; from a machine-learned potential)

(barrier, reaction energy; kcal/mol)
- CN=C=C(Br)OOF → C[N+]#CC(=O)Br.[O-]F: 2.2 ± 0.6, -3.4 ± 2.1
- CSCN(CO)CC#CN → C=[N+](CO)CC#CN.C[S-]: 54.0 ± 0.7, 43.5 ± 0.7
- CC([SiH3])[Cl+]CO → C=[OH+].CC([SiH3])Cl: 9.2 ± 0.4, -0.1 ± 0.4
- CC(N)(Br)N=O → CC(N)=[N+]=O.[Br-]: 30.2 ± 2.0, 24.4 ± 2.0
- C=C=C(SN)N(C)N(C)C → C=C=C=[N+](C)N(C)C.N[S-]: 53.4 ± 2.1, 51.3 ± 2.1